Calculated start, saddle point and product (electronic energies, gas phase; ±0.03 eV)

O=CCC(=O)COS(=O)(=O)O → O=CCC1(O)COS(=O)(=O)O1

Start (Å)
C 0.409 -0.209 -0.815
C 0.019 0.250 0.570
O -0.399 -0.506 1.421
C 0.164 1.726 0.855
O 0.285 -1.610 -1.005
S -1.181 -2.228 -1.044
O -1.159 -3.296 -1.959
O -2.090 -1.143 -1.175
O -1.282 -2.852 0.374
C 1.601 2.195 0.913
O 2.548 1.522 0.599
H 1.464 0.020 -0.962
H -0.186 0.337 -1.548
H -0.320 1.947 1.805
H -0.344 2.313 0.084
H -1.053 -2.144 1.013
H 1.732 3.228 1.273

Saddle point (Å), 0.84 eV above the start
C 0.875 -0.466 -0.710
C 0.033 0.022 0.456
O -0.105 -0.660 1.514
C -0.269 1.482 0.553
O 0.454 -1.740 -1.177
S -1.089 -2.022 -0.804
O -1.648 -2.812 -1.826
O -1.588 -0.643 -0.647
O -0.986 -2.666 0.517
C 0.985 2.318 0.672
O 2.101 1.870 0.585
H 1.905 -0.550 -0.368
H 0.812 0.259 -1.518
H -0.912 1.664 1.412
H -0.809 1.797 -0.342
H -0.356 -1.693 1.239
H 0.811 3.392 0.841

Product (Å), 0.02 eV from the start
C 0.930 -0.574 -0.613
C -0.190 -0.023 0.320
O 0.002 -0.335 1.647
C -0.427 1.466 0.233
O 0.335 -1.613 -1.422
S -0.982 -2.093 -0.710
O -1.905 -2.545 -1.667
O -1.399 -0.656 -0.191
O -0.634 -2.886 0.420
C 0.804 2.278 0.537
O 1.922 1.826 0.545
H 1.740 -0.983 -0.017
H 1.306 0.173 -1.301
H -1.223 1.731 0.930
H -0.773 1.731 -0.768
H 0.080 -1.295 1.729
H 0.626 3.349 0.728

Bond lengths, start to saddle to product (Å; atoms in order): O9–H16 0.98, 1.37, 2.18; C2–O8 3.07, 2.07, 1.46; O3–H16 1.81, 1.10, 0.97